Lowest calculated barriers found (gas phase, no zero-point energy; relative to separate molecules; products apart, ions in contact)

Reactions of CC1([SiH3])C=NC1
  C=N/C=C(/C)[SiH3]   barrier 29.8 ± 0.4 kcal/mol, energy change -8.5 ± 0.4 kcal/mol  (ring opening)
  CC1=CN([SiH3])C1   barrier 48.4 ± 0.5 kcal/mol, energy change -6.5 ± 0.4 kcal/mol  ([1,3] shift of a group)
  C#N.C=C(C)[SiH3]   barrier 51.3 ± 2.0 kcal/mol, energy change -1.9 ± 0.4 kcal/mol  (retro-[2+2] cycloaddition)
  CC1([SiH2-])C=[NH+]C1   barrier 58.4 ± 0.5 kcal/mol, energy change 31.4 ± 0.5 kcal/mol  ([1,4] hydrogen shift)

* * *

Reactions of OBN1CC1F.OC=C=C(O)Cl
  O=CC#CO.OB[NH+]1CC1F.[Cl-]   barrier 12.7 ± 0.9 kcal/mol, energy change -9.2 ± 0.8 kcal/mol  (loss of chloride)
  OB([C@@H](O)/C=C(\O)Cl)N1C[C@@H]1F   barrier 34.8 ± 0.9 kcal/mol, energy change -45.5 ± 0.8 kcal/mol  (addition)

* * *

Reactions of C[C@@H]1N=N[C@]1(C)Cl
  C/C=C(\C)Cl.N#N   barrier 31.6 ± 2.1 kcal/mol, energy change -54.9 ± 0.5 kcal/mol  (retro-[2+2] cycloaddition)
  C/C=N\N=C(/C)Cl   barrier 39.1 ± 0.5 kcal/mol, energy change -11.6 ± 0.5 kcal/mol  (ring opening)
  C=C1N=NC1C.Cl   barrier 62.5 ± 0.5 kcal/mol, energy change 21.5 ± 0.5 kcal/mol  (loss of hydrogen chloride)
  C[C@]1(Cl)NN2C[C@H]21   barrier 85.7 ± 0.5 kcal/mol, energy change 19.5 ± 0.5 kcal/mol

* * *

Reactions of S=CC1(Br)CN1
  C=[NH+]/C(Br)=C/[S-]   barrier 32.6 ± 0.4 kcal/mol, energy change 4.3 ± 0.5 kcal/mol  (ring opening)
  BrC1=CSNC1   barrier 41.7 ± 2.0 kcal/mol, energy change -15.1 ± 0.4 kcal/mol  ([1,3] shift of a group)
  Br.S=CC1=NC1   barrier 41.9 ± 0.4 kcal/mol, energy change 26.4 ± 0.5 kcal/mol  (loss of hydrogen bromide)
  C=N/C(Br)=C\S   barrier 46.3 ± 0.4 kcal/mol, energy change -12.9 ± 0.4 kcal/mol
  N=C(C=S)CBr   barrier 49.1 ± 0.5 kcal/mol, energy change -16.7 ± 0.4 kcal/mol

* * *

Reactions of CC1(Br)CC=C(Cl)ON1
  Br.CC1=NOC(Cl)=CC1   barrier 24.6 ± 0.7 kcal/mol, energy change 10.0 ± 0.7 kcal/mol  (loss of hydrogen bromide)
  C=CC(=O)Cl.CC(=N)Br   barrier 24.6 ± 0.6 kcal/mol, energy change -23.1 ± 0.6 kcal/mol  (retro-[4+2] cycloaddition)
  C[C@@H]1NOC(Cl)=C[C@@H]1Br   barrier 64.2 ± 0.6 kcal/mol, energy change 1.8 ± 0.6 kcal/mol

* * *

Reactions of CC(Cl)/C(C=S)=C/OCCl
  CC(Cl)/C(C=O)=C/SCCl   barrier 49.4 ± 0.7 kcal/mol, energy change -14.2 ± 0.7 kcal/mol  ([1,5] shift of a group)
  CC(Cl)/C(=C/[S-])C/[O+]=C/Cl   barrier 75.3 ± 2.1 kcal/mol, energy change 49.6 ± 2.1 kcal/mol  ([1,3] hydrogen shift)